Loss of hydrogen chloride, calculated (gas phase, electronic energies; products apart; machine-learned potential, ±0.6 kcal/mol)

(barrier, reaction energy; kcal/mol)
CN1COCC1(C)Cl → CC1=COCN1C.Cl: 27.1, +21.5
CN[C@H](C)[C@H](N)Cl → CNC(C)C=N.Cl: 21.9, +20.2
C=CC(C)(Cl)CP → C=C/C(C)=C/P.Cl: 47.5, +13.9
CC(O)=C=CC(C)Cl → C=CC=C=C(C)O.Cl: 53.5, +17.4
CC#CC(Cl)(OC)OC → C=C=C=C(OC)OC.Cl: 32.0, +25.8